Calculated reaction energies (gas phase, electronic energies; reactants and products apart; from a machine-learned potential, ±0.6 kcal/mol)

reactant: CC(=N)[C:1](C)=[O:2].C[BH:3][CH3:4]
product: CC(=N)[C:1](C)([O:2][BH:3]C)[CH3:4]
bonds: broken B3-C4; formed C1-C4, O2-B3
reaction energy: -42.7 kcal/mol

reactant: CB[CH3:3].CC(=N)[C:1](C)=[O:2]
product: CB[CH2:3][C:1](C)(C(C)=N)[OH:2]
bonds: broken C3-H4; formed C1-C3, O2-H4
reaction energy: -8.6 kcal/mol

reactant: C[C:1](=[NH:2])[O:3][C:4](F)(F)[F:5]
product: C[C:1]#[N:2].F[C:4](F)=[O:3].[FH:5]
bonds: broken C1-O3, N2-H6, C4-F5; formed F5-H6
reaction energy: 10.8 kcal/mol

reactant: C[C:1](=N)[O:2][C:3](F)(F)[F:4]
product: C[C:1](=N)[F:4].F[C:3](F)=[O:2]
bonds: broken C1-O2, C3-F4; formed C1-F4
reaction energy: 7.3 kcal/mol

reactant: C[C:1](=[NH:2])[O:3]C(F)(F)F
product: C[C:1]#[N:2].FC(F)(F)[OH:3]
bonds: broken C1-O3, N2-H4; formed O3-H4
reaction energy: 1.2 kcal/mol

reactant: CC(=[NH:1])[O:2][C:3](F)(F)F
product: CC([NH:1][C:3](F)(F)F)=[O:2]
bonds: broken O2-C3; formed N1-C3
reaction energy: -13.0 kcal/mol

reactant: FC(F)(F)OC([CH3:1])=[NH:2]
product: FC(F)(F)OC(=[CH2:1])[NH2:2]
bonds: broken C1-H3; formed N2-H3
reaction energy: 10.2 kcal/mol

reactant: FC(F)(F)O[C:1]([CH3:2])=[NH:3]
product: FC(F)(F)O[C:1]#[N:3].[CH4:2]
bonds: broken C1-C2, N3-H4; formed C2-H4
reaction energy: 29.8 kcal/mol

reactant: C/C(=C/C#[C:2]CO)[OH:1]
product: CC(C=C=[CH:2]CO)=[O:1]
bonds: broken O1-H3; formed C2-H3
reaction energy: -5.5 kcal/mol

reactant: C/C(=C/C#C[CH2:2][OH:3])[OH:1]
product: CC(C=C=C=[CH2:2])=[O:1].[OH2:3]
bonds: broken O1-H4, C2-O3; formed O3-H4
reaction energy: 13.2 kcal/mol

reactant: C/[C:1](O)=C/C#C[CH2:2][OH:3]
product: C[C:1](O)(C=C=C=[CH2:2])[OH:3]
bonds: broken C2-O3; formed C1-O3
reaction energy: 8.9 kcal/mol

reactant: C/C(O)=C/C#[C:1][CH2:2][OH:3]
product: C/C(O)=C/C#[CH:1].[CH2:2]=[O:3]
bonds: broken C1-C2, O3-H4; formed C1-H4
reaction energy: 20.3 kcal/mol